Isomers, calculated energies in kcal/mol (gas phase, electronic energies; best shapes found; ±0.6 kcal/mol)

| isomer | energy |
|---|---|
| CB1CC(=O)C(Cl)C1 | 0.0 |
| CB1CC(O)=C(Cl)C1 | 5.3 |
| CB(C)CC(Cl)=C=O | 26.9 |
| C=C(Cl)/C(O)=C\BC | 30.5 |
| C[BH-]1C=C(Cl)C(=[OH+])C1 | 35.2 |

| isomer | energy |
|---|---|
| C=N/N=C(/CC)OCC | 0.0 |
| CCOC1=NN(C)C1C | 10.0 |
| C/C=C(\N=N/C)OCC | 19.3 |
| C/C=C1\[N-][NH+](C)C(C)O1 | 24.9 |

| isomer | energy |
|---|---|
| CC(=N)NOC=O | 0.0 |
| C1ONC2(CN2)O1 | 40.6 |
| CC1=NOCON1 | 45.1 |
| C=C1NOCON1 | 61.0 |

| isomer | energy |
|---|---|
| C=C1OCC1(SC)C(=S)Cl | 0.0 |
| C#COC/C(SC)=C(/S)Cl | 29.4 |
| C#COC/C(SC)=C(\S)Cl | 30.5 |
| C=C1/C(=C(\[S-])Cl)C[O+]1SC | 59.8 |

| isomer | energy |
|---|---|
| CC1=NC[C@H]2OCS[C@@]12Cl | 0.0 |
| CC1=C(Cl)C(OC=S)CN1 | 9.7 |
| C=C1NC[C@H]2OCS[C@@]12Cl | 12.3 |
| CC1=NC=CC1(Cl)SCO | 12.5 |
| CC1=C(Cl)C(OCS)C=N1 | 23.5 |
| C=C=NC[C@H]1OCS[C@@H]1Cl | 32.7 |
| [CH]S[C@@]1(Cl)C(C)=NC[C@H]1O | 57.5 |

| isomer | energy |
|---|---|
| CSCCC(C#N)N(C)C=O | 0.0 |
| CSC/C(C=N)=C/N(C)C=O | 13.2 |
| C/N=C\C(CSC)C(=N)C=O | 29.0 |
| C/N=C\C(=N)C(C=O)CSC | 30.7 |
| CSC[C@H]1C(=N)[C@@H]1N(C)C=O | 36.1 |

| isomer | energy |
|---|---|
| C=C1OBCCC1PC | 0.0 |
| C=C=C(CCBO)PC | 22.2 |
| CPC1=C(O)CBCC1 | 25.1 |
| CPC1(C(C)=O)BCC1 | 41.2 |
| C=C(O)C1(PC)BCC1 | 53.1 |

| isomer | energy |
|---|---|
| CC1=C[C@@](N)(O)C[C@H]1C | 0.0 |
| CC/C(C)=C\CC(=N)O | 3.5 |
| C/C=C(/C)[C@H]1C[C@]1(N)O | 27.9 |

| isomer | energy |
|---|---|
| CC[C@]1(Cl)P[C@H](C)N([SiH3])[C@@H]1C | 0.0 |
| C/C=N/[C@@H](C)P([SiH3])[C@@H](Cl)CC | 15.2 |
| C=C[C@](Cl)(CC)P[C@H](C)N[SiH3] | 17.4 |

| isomer | energy |
|---|---|
| CCC1=N[Si](C)(C)NC1 | 0.0 |
| C=N[Si](C)(C)/N=C/CC | 23.2 |
| CC/C(C=N)=N/[SiH](C)C | 38.9 |